Loss of hydrogen, calculated (electronic energies, gas phase; closed-shell steps only; from a machine-learned potential, ±0.02 eV)

barrier in eV
CC1=CC1B(O)O → C=C1C=C1B(O)O.[H][H]: 3.30
C=[O+]CC(C)(C)C → CC1(C)CC=[O+]C1.[H][H]: 1.93
CC1C=C(N)NS1 → Cc1cc(N)ns1.[H][H]: 2.65
NC1=C(O)CC1 → N=C1CCC1=O.[H][H]: 3.03
CC(C)(C)C1C=C1S → CC(C)(C)C1=CC1=S.[H][H]: 2.61
SCSCC1CC1 → S=CSCC1CC1.[H][H]: 3.71
C=C(O)OC(C)[SiH3] → C=C1O[SiH2]C(C)O1.[H][H]: 1.92
CC12O[B-]1(N)C2=[OH+] → C=C1OB(N)C1=O.[H][H]: 2.86
O=CCC(O)CC[SiH3] → O=CCC1CC[SiH2]O1.[H][H]: 2.02
CB1[SiH2]CCS1 → CB1[SiH]=CCS1.[H][H]: 3.91